Computed barriers and reaction energies (electronic energies, gas phase; reactants and products apart; closed-shell steps only; machine-learned potential)

CCSC1=C[S:1][CH2:2]N=C1[SiH2]C → CCS/C(C=[S:1])=C(/N=[CH2:2])[SiH2]C (ring opening): broken S1–C2; activation energy 26.7 ± 0.8 kcal/mol, energy change 20.1 ± 0.8 kcal/mol

CCSC1=[CH:1]S[CH2:2]N=C1[SiH2]C → CCSC1=C([SiH2]C)N=[CH:2]S[CH2:1]1 ([1,5] hydrogen shift): broken C2–H3; formed C1–H3; activation energy 48.5 ± 0.8 kcal/mol, energy change -1.9 ± 0.8 kcal/mol

CCSC1=CS[CH2:1][N:2]=C1[SiH2]C → CCSC1=CS[CH:1]=[NH+:2][C-]1[SiH2]C ([1,2] hydrogen shift): broken C1–H3; formed N2–H3; activation energy 68.5 ± 0.8 kcal/mol, energy change 21.9 ± 0.8 kcal/mol

CCSC1=CSC[N:1]=[C:2]1[SiH2:3]C → CCSC1=CSC[N:1]2[C@@H:2]1[Si@@H:3]2C (rearrangement): broken Si3–H4; formed N1–Si3, C2–H4; activation energy 70.5 ± 0.8 kcal/mol, energy change 5.0 ± 0.8 kcal/mol

C[SiH2]C1=[N:3]CS[CH:2]=C1SC[CH3:1] → C[SiH2]C1=C2SC[CH2:1][CH:2]2SC[NH:3]1 (rearrangement): broken C1–H4; formed C1–C2, N3–H4; activation energy 79.7 ± 2.1 kcal/mol, energy change -11.9 ± 0.8 kcal/mol

---

CS[C:3]1([CH3:4])C[C:2]1=C=[CH:1]C → CS[C:3](C[C:2]#C[CH2:1]C)=[CH2:4] (rearrangement): broken C2–C3, C4–H5; formed C1–H5; activation energy 38.7 ± 0.6 kcal/mol, energy change -14.4 ± 0.6 kcal/mol

---

C[C@@H]1CN[C@@H]1/[CH:1]=C/C(O)=C\[OH:2] → C[C@@H]1CN[C@@H]1[CH2:1]/C=C(/O)C=[O:2] ([1,5] hydrogen shift): broken O2–H3; formed C1–H3; activation energy 29.0 ± 0.8 kcal/mol, energy change -14.3 ± 0.8 kcal/mol

C[C@@H]1CN[C@@H]1/C=C/C([OH:1])=[CH:2]\O → C[C@@H]1CN[C@@H]1/C=C/C(=[O:1])[CH2:2]O (rearrangement): broken O1–H3; formed C2–H3; activation energy 70.2 ± 0.8 kcal/mol, energy change -13.2 ± 0.8 kcal/mol

---

CC=[C:1]=C(NN)[OH:2] → C/C=[CH:1]/C(NN)=[O:2] ([1,3] hydrogen shift): broken O2–H3; formed C1–H3; activation energy 26.8 ± 0.5 kcal/mol, energy change -43.2 ± 0.5 kcal/mol

CC=[C:1]=C(O)[NH:2]N → C/C=[CH:1]/C(O)=[N:2]/N ([1,3] hydrogen shift): broken N2–H3; formed C1–H3; activation energy 43.0 ± 0.5 kcal/mol, energy change -36.1 ± 0.5 kcal/mol

NNC(=C=[CH:2][CH3:1])[OH:3] → NNC(C#[CH:2])=[O:3].[CH4:1] (loss of methane): broken C1–C2, O3–H4; formed C1–H4; activation energy 61.1 ± 0.5 kcal/mol, energy change -3.1 ± 0.5 kcal/mol

CC=C=[C:1]([OH:2])[NH:3]N → CC=C=[C:1]=[N:3]N.[OH2:2] (loss of water): broken C1–O2, N3–H4; formed O2–H4; activation energy 68.9 ± 0.5 kcal/mol, energy change 14.2 ± 0.5 kcal/mol

---

N[CH:1]1C=C(F)[C:2]1=C=O → N/[CH:1]=C/C(F)=[C:2]=C=O (ring opening): broken C1–C2; activation energy 13.8 ± 0.6 kcal/mol, energy change -14.0 ± 0.6 kcal/mol

N[CH:1]1C=C(F)[C:2]1=C=O → N/[CH:1]=C\C(F)=[C:2]=C=O (ring opening): broken C1–C2; activation energy 21.8 ± 0.6 kcal/mol, energy change -18.9 ± 0.6 kcal/mol

O=[C:3]=C1C(F)=C[CH:2]1[NH2:1] → O=[C:3](C1=C(F)C=[CH:2]1)[NH2:1] ([1,5] shift of a group): broken N1–C2; formed N1–C3; activation energy 49.8 ± 0.6 kcal/mol, energy change 9.5 ± 0.6 kcal/mol

N[CH:1]1C=C(F)C1=[C:2]=O → N[C:1]1=CC(F)=C1[CH:2]=O ([1,5] hydrogen shift): broken C1–H3; formed C2–H3; activation energy 62.5 ± 0.6 kcal/mol, energy change 7.0 ± 0.6 kcal/mol

---

C/[C:1](=[N:2]\[SiH3])[CH:3](C)C → C[CH:1]1[N:2]([SiH3])[C:3]1(C)C (rearrangement): broken C3–H4; formed C1–H4, N2–C3; activation energy 74.3 ± 2.1 kcal/mol, energy change 12.8 ± 0.5 kcal/mol

C/[C:1](=N\[SiH3])[CH:2](C)[CH3:3] → C/[CH:1]=N/[SiH3].C[CH:2]=[CH2:3] (loss of propene): broken C1–C2, C3–H4; formed C1–H4; activation energy 84.2 ± 0.5 kcal/mol, energy change 26.7 ± 0.5 kcal/mol

---

C=C/C=C\N=[NH:1].CC(CN)=[C:2]=S → C=C\C=C/N=[NH+:1]\[C:2]([S-])=C(/C)CN (addition): formed N1–C2; activation energy 17.3 ± 0.9 kcal/mol, energy change -8.8 ± 2.2 kcal/mol

C=C/C=C\N=[NH:1].C[C:2](=C=S)CN → C=C/C=C\[N-][NH:1][C:2](C)(C#[S+])CN (addition): formed N1–C2; activation energy 32.8 ± 2.2 kcal/mol, energy change 14.4 ± 2.2 kcal/mol

---

COC[CH2:3]C/[N:2]=C/C(C)=[CH2:1] → COC[CH:3]1C[N:2]1C=C(C)[CH3:1] (rearrangement): broken C3–H4; formed C1–H4, N2–C3; activation energy 79.9 ± 0.7 kcal/mol, energy change 18.8 ± 0.7 kcal/mol

COCC[CH2:2]/N=C/C(C)=[CH2:1] → COCC/[CH:2]=N/C=C(C)[CH3:1] ([1,5] hydrogen shift): broken C2–H3; formed C1–H3; activation energy 86.2 ± 0.7 kcal/mol, energy change -2.1 ± 0.7 kcal/mol

---

C#C[C:1](CCl)([NH2:2])[O:3]CCC=C → C#C[C:1](CCl)=[NH:2].C=CCC[OH:3] (fragmentation): broken C1–O3, N2–H4; formed O3–H4; activation energy 60.1 ± 0.8 kcal/mol, energy change 13.8 ± 0.8 kcal/mol

C#C[C:1](OCCC=C)([NH2:2])[CH2:3]Cl → C#C/[C:1](OCCC=C)=[CH:3]\Cl.[NH3:2] (loss of ammonia): broken C1–N2, C3–H4; formed N2–H4; activation energy 72.0 ± 0.8 kcal/mol, energy change 18.3 ± 0.8 kcal/mol

C=CCCOC(CCl)([C:2]#[CH:1])[NH2:3] → C=CCCOC1(CCl)[C:2](=[CH2:1])[NH:3]1 (rearrangement): broken N3–H4; formed C1–H4, C2–N3; activation energy 92.7 ± 0.8 kcal/mol, energy change 6.4 ± 0.8 kcal/mol

---

C=C(C)/C(=C(\N)C#[C:2]C)[NH:1]N → C=C(C)/C(C(N)=C=[CH:2]C)=[N:1]\N ([1,5] hydrogen shift): broken N1–H3; formed C2–H3; activation energy 44.3 ± 0.8 kcal/mol, energy change -8.4 ± 0.8 kcal/mol

C=C([CH3:1])/[C:2](NN)=C(\N)C#[C:3]C → C=C1[CH2:1][C:2]1(NN)C(N)=C=[CH:3]C (rearrangement): broken C1–H4; formed C1–C2, C3–H4; activation energy 80.2 ± 0.8 kcal/mol, energy change 27.1 ± 0.8 kcal/mol

---

C[N:1](C1(CCl)CCCO1)[OH:2] → C[NH+:1](C1(CCl)CCCO1)[O-:2] ([1,2] hydrogen shift): broken O2–H3; formed N1–H3; activation energy 46.6 ± 0.7 kcal/mol, energy change 16.6 ± 0.7 kcal/mol

ClCC1([N:2]([CH3:1])[OH:3])CCCO1 → ClCC1([N:2]=[CH2:1])CCCO1.[OH2:3] (loss of water): broken C1–H4, N2–O3; formed O3–H4; activation energy 60.7 ± 0.7 kcal/mol, energy change -23.0 ± 0.7 kcal/mol

CN(O)[C:1]1([CH2:2]Cl)CCC[O:3]1 → CN(O)/[C:1](CCC[OH:3])=[CH:2]/Cl (rearrangement): broken C1–O3, C2–H4; formed O3–H4; activation energy 73.3 ± 0.7 kcal/mol, energy change 16.6 ± 0.7 kcal/mol

CN(O)C1(CCl)C[CH2:1][CH2:2][O:3]1 → CN(O)C(CCl)(C[CH:1]=[CH2:2])[OH:3] (rearrangement): broken C1–H4, C2–O3; formed O3–H4; activation energy 87.3 ± 0.7 kcal/mol, energy change 12.3 ± 0.7 kcal/mol

---

CCO[CH:4](C)N.C[S+:1]1C2[BH-:2]1[CH2:3]2 → CCO[C@@:4](C)(N)[BH:2][C@H]([S:1]C)[CH3:3] (two become one): broken S1–B2, B2–C3, C4–H5; formed B2–C4, C3–H5; activation energy 22.0 ± 0.8 kcal/mol, energy change -28.5 ± 0.8 kcal/mol

C1[CH:3]2[S+:2]([CH3:1])[BH-:4]12.CC[O:5]C(C)N → CC[O+:5](C(C)N)[BH-:4](C[CH:3]=[S:2])[CH3:1] (two become one): broken C1–S2, S2–B4, C3–B4; formed C1–B4, B4–O5; activation energy 37.7 ± 0.8 kcal/mol, energy change -33.2 ± 0.8 kcal/mol